Isomers, calculated energies in kJ/mol (electronic energies, gas phase; best shapes found)

B1OC=C=P1  0
B1OC2=CP12  27 ± 9
C#COB=P  30 ± 9

CC(=O)C(C)=P  0
CC1=[PH]2OC12C  12 ± 2
CC1=[O+][P-]C1C  137 ± 2